Calculated reactions, lowest barriers found (gas phase, electronic energies; reactants and products apart; closed-shell steps only; ±2 kJ/mol)

C#[N+][O-].C/N=C\OC(F)(F)F
  CN1ON=CC1OC(F)(F)F   Ea = 98 kJ/mol; energy change -38 kJ/mol  ([3+2] cycloaddition)

CN1OC[C@@](O)(F)[C@H]2C=C21
  C/N=C1/C[C@@H]1[C@](O)(F)C=O   Ea = 114 kJ/mol; energy change -227 kJ/mol
  C/N=C1\C[C@@H]1[C@](O)(F)C=O   Ea = 121 kJ/mol; energy change -234 kJ/mol
  CN1OCC(=O)C2C=C21.F   Ea = 174 kJ/mol; energy change 42 kJ/mol  (loss of hydrogen fluoride)
  CN1OC=C(O)C2C=C21.F   Ea = 246 kJ/mol; energy change 99 kJ/mol  (loss of hydrogen fluoride)

C/N=C/P(C)C.C=P
  C=NC(PC)P(C)C   Ea = 67 kJ/mol; energy change -119 kJ/mol  (addition)
  C=NC(CP)P(C)C   Ea = 85 kJ/mol; energy change -102 kJ/mol  (addition)
  CC1N(C)PCP1C   Ea = 108 kJ/mol; energy change -196 kJ/mol
  C=PC(NC)P(C)C   Ea = 114 kJ/mol; energy change -80 kJ/mol  (addition)

CCCCP(C)(C)=O
  C=P(C)(O)CCCC   Ea = 240 kJ/mol; energy change 152 kJ/mol  ([1,3] hydrogen shift)
  CCCC=P(C)(C)O   Ea = 249 kJ/mol; energy change 161 kJ/mol  ([1,3] hydrogen shift)
  CP1(C)(O)CCCC1   Ea = 275 kJ/mol; energy change 159 kJ/mol
  CC1CCP1(C)(C)O   Ea = 283 kJ/mol; energy change 191 kJ/mol
  CCC1CP1(C)(C)O   Ea = 293 kJ/mol; energy change 241 kJ/mol
  C=CC.C=P(C)(C)O   Ea = 352 kJ/mol; energy change 245 kJ/mol  (loss of propene)